Easiest reactions found, calculated (gas phase, no zero-point energy; reactants and products apart; closed-shell steps only; from a machine-learned potential)

product, barrier, reaction energy (kJ/mol)

**C#N.O=C(O)CBr**
N=COC(=O)CBr	96 ± 2	-14 ± 2  (addition)
N=CO/C(O)=C\Br	193 ± 2	71 ± 2  (addition)

---

**C=C(F)C(=O)C1C=NOC1**
O=[N+]=CC1CCC(F)=C1[O-]	287 ± 9	144 ± 9  ([1,7] shift of a group)
C=C(F)C(=O)C1[C]NOC1	304 ± 3	142 ± 3  ([1,2] hydrogen shift)
C=C(F)C(=O)/C(C)=C/N=O	326 ± 3	92 ± 9
C#CC(=O)C1C=NOC1.F	350 ± 3	122 ± 3  (loss of hydrogen fluoride)
C=C(F)C(=O)C(=C)CN=O	350 ± 3	109 ± 3
C=C(F)C(=O)[C@@H]1[C@@H]2NO[C@@H]21	414 ± 3	188 ± 3

---

**CN.O=C(O)CC(F)(F)F**
CNC(O)(O)CC(F)(F)F	133 ± 3	-8 ± 3  (addition)
CNC(=O)CC(F)(F)F.O	153 ± 3	-32 ± 3
COC(N)(O)CC(F)(F)F	295 ± 3	13 ± 3

---

**C=C=C(OC#COC)C(C)F**
COC(=C=O)CC#CC(C)F	73 ± 3	-173 ± 3  ([3,3] sigmatropic shift)
C=CF.CC#COC#COC	285 ± 3	163 ± 3